Isomers, calculated energies in kcal/mol (gas phase, electronic energies; best shapes found; machine-learned potential)

CC1(C)OCB(O)CB1O < C=C(C)B(O)CB(O)CO < C=C(C)OCB(O)CBO
0.0, 5.2 ± 0.7, 19.8 ± 0.7

CC[C@@H](S)[Si@H](C)O < CC[C@@H](S)[Si@@H](C)O < C[SiH](S)CCCO < C[SiH2]OCCCS < C[SiH2]C(S)CCO
0.0, 0.6 ± 0.5, 18.0 ± 0.5, 21.3 ± 0.5, 44.1 ± 0.5

N=CSCC=O < C=CSNC=O < C=COC(=N)S < C=COC1NS1 < C=CO/C=[NH+]/[S-]
0.0, 1.2 ± 0.4, 6.9 ± 0.4, 32.7 ± 0.4, 33.6 ± 0.4

C=C1OC(Cl)=CC=C1C < C=C=C(C)/C=C\C(=O)Cl < CC1=C2CC1C=C(Cl)O2
0.0, 17.0 ± 0.6, 75.1 ± 0.6

OC#CS < [O-]C=C=[SH+] < [OH+]=C=C[S-]
0.0, 13.2 ± 0.3, 18.8 ± 0.3

O=C(Cl)Cc1ccc(F)cc1 < O=CC(Cl)c1ccc(F)cc1 < O=C(Cl)/C=C1/C=CC(F)=CC1 < FC1=C[C@@H]2OC(Cl)=C[C@@H]2C=C1
0.0, 13.2 ± 0.8, 25.6 ± 0.8, 43.5 ± 0.8

COCC(C=[OH+])B(O)O < COC(C=[OH+])CB(O)O < C=[O+]CC(CO)B(O)O
0.0, 0.1 ± 0.6, 7.4 ± 0.6

[C-]#[N+][C@H]1[C@H](C)[C@@H]1F < C/C=C\C1(F)C=N1 < CC1=C(C=N)C1F < C/C=C(/F)C1C=N1 < C=CC(F)C1=NC1 < CC1C(F)=C1C=N < C[C@@H]1[C@H](F)[C@]12C=N2 < C=CC(F)C1=CN1
0.0, 6.1 ± 0.5, 7.5 ± 0.5, 8.6 ± 0.5, 12.2 ± 0.5, 21.5 ± 0.5, 29.7 ± 0.5, 45.4 ± 0.5

CO[C@@H]1OB(O)[C@H]1N < COC(=O)C(N)BO < CO/C(O)=C(\N)BO < CO[C@@]1(O)OB[C@H]1N
0.0, 7.3 ± 0.6, 23.7 ± 0.6, 39.2 ± 0.6

C=C1C[C@@H](C)C[C@]1(F)/C=N/O < C[C@@H]1C=C2CN(O)C[C@@]2(F)C1 < C=C(C)C/C(C)=C(F)/C=N/O < C[C@@H]1C[C@@]2(C)[C@@H](N=O)[C@@]2(F)C1
0.0, 2.5 ± 0.8, 13.1 ± 0.8, 20.0 ± 0.8